Loss of propene: 12 computed examples (gas phase, no zero-point energy; products apart; closed-shell steps only)

(barrier, reaction energy; kcal/mol)
CC#COC#CSCCC → C=CC.CC#COC=C=S: 38.6 ± 0.7, +5.5 ± 0.7
C=CCC(S)C1CC1 → C=CC.S=CC1CC1: 39.8 ± 0.6, +18.8 ± 0.6
C[C@@H](CO)[Si@H](C)C=O → C=CC.C[SiH](O)C=O: 41.9 ± 0.6, -12.7 ± 0.6
CC(C)SC(=S)ON → C=CC.NOC(=S)S: 48.3 ± 0.6, +26.7 ± 0.6
C=CCC(C)(C)CCCO → C=C(C)CCCO.C=CC: 61.4 ± 0.4, +21.6 ± 0.4
C=CCC(S)C1CC1 → C=CC.SC=C1CC1: 66.3 ± 0.6, +32.5 ± 0.6
C=CC(O)(ONC)OC(C)C → C=CC.C=CC(O)(O)ONC: 67.2 ± 0.8, +17.3 ± 0.8
CCC[C@@H]1C=NC[C@H](C)S1 → C=CC.CC1CNC=CS1: 68.6 ± 0.7, +23.6 ± 0.7
CCOC(=C=O)C(C)C → C=CC.CCOC#CO: 71.3 ± 0.4, +58.2 ± 0.4
CCCC(=C=O)C(F)Br → C=CC.OC#CC(F)Br: 73.2 ± 0.6, +58.4 ± 0.6
C=CCC(=C)C(CN)OC → C#CC(CN)OC.C=CC: 74.8 ± 0.7, +37.3 ± 0.7
C=C(C)C(F)SCCC → C=C(C)C(F)S.C=CC: 76.9 ± 0.6, +23.2 ± 0.6